Easiest reactions found, calculated (gas phase, electronic energies; reactants and products apart; closed-shell steps only)

C[C@@H]1C[C@@](C)(S)CCC1=O

| product | barrier (kcal/mol) | reaction energy (kcal/mol) |
|---|---|---|
| C[C@@H]1C[C@]2(C)CC[C@@]1(O)S2 | 56.8 ± 0.7 | 2.0 ± 0.7 |
| CC1=CCC(=O)C(C)C1.S | 64.2 ± 0.8 | 19.5 ± 0.7 |
| C[C@@H]1C[C@@](C)(S)CC=C1O | 69.2 ± 0.7 | 10.6 ± 0.7 |
| C=C1CCC(=O)C(C)C1.S | 71.2 ± 0.7 | 21.9 ± 0.7 |
| CC[C@@]1(C)C[C@@H](C)C(=O)S1 | 74.0 ± 0.7 | -5.6 ± 0.7 |
| CCCC1(C)CCC(=O)S1 | 74.4 ± 0.7 | -4.2 ± 0.7 |
| C=C[C@](C)(S)C[C@@H](C)C=O | 85.9 ± 0.7 | 31.8 ± 0.7 |
| CCC(C)(S)CC(C)=C=O | 87.0 ± 0.7 | 28.6 ± 0.7 |

* * *

C1=CCPC1.CCO/C=N/C

| product | barrier (kcal/mol) | reaction energy (kcal/mol) |
|---|---|---|
| CCOCN(C)P1CC=CC1 | 70.7 ± 0.8 | -16.4 ± 0.8 |
| CCOC(NC)C1=CCPC1 | 76.8 ± 0.8 | -12.2 ± 0.8 |
| C/N=C/O.CCC1C=CCP1 | 83.2 ± 0.8 | -8.4 ± 0.8 |

* * *

CC(CNO)N1C=N1

| product | barrier (kcal/mol) | reaction energy (kcal/mol) |
|---|---|---|
| CC(C[NH2+]O)N=C=[N-] | 23.2 ± 2.1 | -34.3 ± 0.6 |
| CC(CNO)N=C=N | 24.4 ± 2.1 | -56.8 ± 0.6 |
| [C-]#[N+]NC(C)CNO | 44.8 ± 0.6 | -15.4 ± 0.6 |
| C/C=C/NO.C1=NN1 | 45.0 ± 0.6 | 22.2 ± 0.6 |
| C1=NN1.C=CCNO | 47.4 ± 0.7 | 25.8 ± 0.6 |
| CC(C=N)N1C=N1.O | 61.2 ± 0.6 | -23.6 ± 0.6 |

* * *

BCC#N.C1=NCPC1

| product | barrier (kcal/mol) | reaction energy (kcal/mol) |
|---|---|---|
| BC/C=N/C1CPC=N1 | 43.1 ± 0.6 | 0.1 ± 0.6 |
| BC/C=N/P1CC=NC1 | 70.5 ± 0.7 | -10.8 ± 0.6 |

* * *

C[C@@H](O)CN[C@@H](C)O

| product | barrier (kcal/mol) | reaction energy (kcal/mol) |
|---|---|---|
| CC(O)CN.CC=O | 40.2 ± 0.6 | 11.0 ± 0.6 |
| C=CCNC(C)O.O | 71.4 ± 0.6 | 16.0 ± 0.6 |
| C.CC(O)CNC=O | 75.0 ± 0.6 | -5.7 ± 0.6 |
| CC=O.CNC(C)O | 96.8 ± 0.6 | 15.4 ± 0.6 |

* * *

CC[C@@H](C)[C@H](O)B(C)C

| product | barrier (kcal/mol) | reaction energy (kcal/mol) |
|---|---|---|
| C.CC[C@@H](C)[C@@H]1OB1C | 43.2 ± 0.6 | -0.2 ± 0.6 |
| CBC.CCC(C)C=O | 86.7 ± 0.7 | 19.7 ± 0.6 |
| CB(C)C=O.CCCC | 90.7 ± 0.7 | 20.1 ± 0.6 |

* * *

C/C=C1/CN2CC[C@@H]2[C@]1(O)Br

| product | barrier (kcal/mol) | reaction energy (kcal/mol) |
|---|---|---|
| Br.C/C=C1/CN2CCC2C1=O | 18.7 ± 0.8 | 4.5 ± 0.8 |

* * *

C#CCC(OC)C(=C)N

| product | barrier (kcal/mol) | reaction energy (kcal/mol) |
|---|---|---|
| C#C[C@@H]1[C@H](OC)[C@]1(C)N | 65.2 ± 0.6 | 11.8 ± 0.6 |
| C=C1C=C(N)C(OC)C1 | 77.9 ± 0.6 | -36.0 ± 0.6 |

* * *

C=CCOCOC1(C)CCC1

| product | barrier (kcal/mol) | reaction energy (kcal/mol) |
|---|---|---|
| C=CCOCO.CC1=CCC1 | 74.2 ± 0.5 | 17.7 ± 0.4 |
| C=C=C.CC1(OCO)CCC1 | 80.8 ± 0.4 | 22.8 ± 0.5 |
| C=CCOCO[C@@H]1CC[C@@H]1C | 129.4 ± 0.6 | -1.2 ± 0.4 |

* * *

C/C(C#N)=C(/O)C(C)C

| product | barrier (kcal/mol) | reaction energy (kcal/mol) |
|---|---|---|
| CC(=C=N)C(=O)C(C)C | 42.7 ± 0.6 | 14.3 ± 0.6 |
| CC(C)C(=O)C(C)C#N | 61.1 ± 0.6 | -3.8 ± 0.6 |
| CC(=C=N)C(O)=C(C)C | 93.9 ± 0.6 | 30.1 ± 0.6 |
| CC(=C=O)C#N.CCC | 95.4 ± 0.6 | 24.9 ± 0.6 |
| CC(=C=N)[C@@]1(O)C[C@@H]1C | 98.4 ± 0.6 | 41.2 ± 0.6 |

* * *

CO[C@@H]1N[C@@H](C)[C@H]1C

| product | barrier (kcal/mol) | reaction energy (kcal/mol) |
|---|---|---|
| C/C=C\C.COC=N | 69.8 ± 2.1 | 4.4 ± 0.6 |
| C/C=C/OC.CC=N | 70.6 ± 0.6 | 13.7 ± 0.6 |
| C=[O+][CH-][C@H](C)[C@H](C)N | 75.0 ± 0.6 | 47.1 ± 0.6 |

* * *

C/N=C(\N)[C@@H](O)[C@H](C)OC

| product | barrier (kcal/mol) | reaction energy (kcal/mol) |
|---|---|---|
| COC(C)C=O.N.[C-]#[N+]C | 69.2 ± 0.7 | 46.1 ± 0.7 |
| CN/C(N)=C(/O)C(C)OC | 71.7 ± 0.7 | 13.4 ± 0.7 |
| C/N=C(\N)C=O.CCOC | 104.6 ± 0.7 | 19.0 ± 0.7 |